Computed activation energies (gas phase, no zero-point energy; relative to separate molecules; machine-learned potential, ±0.5 kcal/mol)

Reactions of C/C([SiH3])=N/C#CCl
1. CC(=[SiH2])N=C=CCl; barrier 38.1 kcal/mol  ([1,5] hydrogen shift)
2. CC#[N+]/[C-]=C(\[SiH3])Cl; barrier 45.6 kcal/mol  ([1,4] shift of a group)
3. CC1N=C=C(Cl)[SiH2]1; barrier 56.3 kcal/mol
4. C=C([SiH3])NC#CCl; barrier 66.4 kcal/mol  ([1,3] hydrogen shift)


Reactions of CC#CPCC.[BH2-]1C=[NH+]CCS1
1. C/C=C(\PCC)C1BSCCN1; barrier 29.2 kcal/mol  (addition)


Reactions of FC(=S)C1C=C1.OC1OC1(Cl)Cl
1. FC(=S)[C@H]1C[C@H]1O[C@@H]1OC1(Cl)Cl; barrier 49.8 kcal/mol  (addition)